Loss of hydrogen fluoride, calculated reaction energy (gas phase, no zero-point energy; products apart; closed-shell steps only; machine-learned potential, ±0.6 kcal/mol)

reaction energy in kcal/mol
OB1C=NC(F)(S)O1>>F.OB1C=NC(=S)O1  9.7
C=C1P[C@](C)(F)[C@@H]1OP>>C=C1P=C(C)C1OP.F  8.6
C/C=C/CC(C)(O)F>>C=C(O)C/C=C/C.F  23.1
CN[C@H]1[C@H](C)[C@@]1(C)F>>CNC1C(C)=C1C.F  29.8
FC1COCOC1>>C1=COCOC1.F  10.1
CC/C=C(/F)C(C)/C=N/SC>>CCC#CC(C)/C=N/SC.F  23.7
C#CC#CCCC(C)F>>C#CC#CCCC=C.F  17.4
CCCC(C)(F)C(N)=O>>C=C(CCC)C(N)=O.F  18.4
CS[C@](N)(F)[C@H](F)C=N>>CSC(=N)C(F)C=N.F  11.0
C/C(OCO)=C(\F)CP>>CC(=C=CP)OCO.F  23.6
CN[C@H]1C[C@]1(C)F>>C=C1CC1NC.F  26.7
C=C(SC(C)F)C(C)(C)CN>>C=CSC(=C)C(C)(C)CN.F  17.6
CC=C=C(C)F>>C=CC#CC.F  9.4
C/C=C/CC(C)(O)F>>C/C=C/CC(C)=O.F  12.1
C[C@@H](B(O)O)[C@H](C)CF>>C=C(C)C(C)B(O)O.F  7.4
NC1=C(F)CNCC1>>F.N=C1C=CNCC1  -0.9
CC/C(C)=C(\C)C(C)(N)F>>C=C(CC)/C(C)=C(/C)N.F  14.4
CC/N=C(\C)CNF>>CC/N=C(\C)C=N.F  -40.6
F[C@H]1CCC[C@@](F)(Cl)O1>>F.FC1CCC=C(Cl)O1  17.7
C=N[C@H](OC)[C@@H](C)F>>C=CC(N=C)OC.F  18.3